[1,6] hydrogen shift: 4 computed examples (electronic energies, gas phase; closed-shell steps only; ±0.6 kcal/mol)

reaction energy, barrier in kcal/mol
- COC(=C=NC(C)C)C=O → CO/C([C]N=C(C)C)=C/O: 19.2, 49.1
- C=C(CN)/C(C)=N\NC → C=[NH+][N-]/C(C)=C(\C)CN: 20.3, 52.4
- C#CN1CCNC(=S)C1 → C=C=[N+]1CCN=C([S-])C1: 36.5, 59.6
- N=C(F)C1=C(SN)C1 → N=[S+][C-]1C/C1=C(\N)F: 25.4, 60.6